Calculated relative energies of isomers, eV (electronic energies, gas phase; best shapes found; from a machine-learned potential, ±0.02 eV)

isomer,energy
C/N=C(\F)C(=O)Br,0.00
CN1C(=O)C1(F)Br,1.13
C/N=C1\OC1(F)Br,1.54

isomer,energy
C[C@H]1[C]N(C)[C@@H](N)S1,0.00
CC#CN(C)C(N)S,0.52
CC#CN(C)C([NH3+])[S-],1.28

isomer,energy
CC(=S)/C(=C\CO)CCl,0.00
CC(S)C(/C=C\O)=C/Cl,0.02
CC(=S)/C(=C\Cl)CCO,0.07
C[C@]1(S)/C(=C\CO)[C@@H]1Cl,0.98

isomer,energy
OC1=NCOC1=S,0.00
O=C/N=C(/O)C=S,0.58
[O-]/C(C#[S+])=N\CO,2.43
OC(=C=S)N1CO1,3.96

isomer,energy
CN(CC#N)[N+](=O)[O-],0.00
CC(C#N)/N=[N+](/[O-])O,0.19
C/N=[N+](\[O-])OCC#N,0.58

isomer,energy
CC(=C=C=C=O)c1cc(Cl)[nH]n1,0.00
CC1=C(C#CO)C12C=C(Cl)N=N2,2.59
C=C1C(=C=CO)C12C=C(Cl)N=N2,2.60